[R]CC(=O)F ([1,3] hydrogen shift): calculated barriers for 39 substituents R (gas phase, no zero-point energy; closed-shell steps only; lowest routes found)

R = methylthio: CSCC(=O)F → CS/C=C(/O)F

| R | barrier (kJ/mol) | reaction energy (kJ/mol) |
|---|---|---|
| carboxy | 295 ± 2 | 79 ± 2 |
| nitro | 296 ± 2 | 85 ± 2 |
| cyano | 299 ± 2 | 70 ± 2 |
| methoxycarbonyl | 299 ± 2 | 81 ± 2 |
| ethynyl | 306 ± 2 | 78 ± 2 |
| 4-pyridyl | 308 ± 3 | 82 ± 3 |
| propynyl | 309 ± 2 | 81 ± 2 |
| carbamoyl | 312 ± 2 | 92 ± 2 |
| mercapto | 313 ± 1 | 93 ± 1 |
| 2-thienyl | 314 ± 3 | 81 ± 3 |
| 4-methoxyphenyl | 315 ± 4 | 89 ± 4 |
| 4-aminophenyl | 316 ± 3 | 90 ± 3 |
| methylthio | 316 ± 2 | 97 ± 2 |
| trifluoromethyl | 317 ± 2 | 97 ± 2 |
| bromo | 319 ± 1 | 98 ± 1 |
| chloro | 320 ± 1 | 98 ± 1 |
| fluoromethyl | 323 ± 2 | 98 ± 2 |
| chloromethyl | 324 ± 2 | 98 ± 2 |
| trifluoromethoxy | 326 ± 3 | 103 ± 3 |
| oxiranyl | 327 ± 2 | 95 ± 2 |
| cyclopropyl | 328 ± 2 | 105 ± 2 |
| tert-butyl | 331 ± 2 | 111 ± 2 |
| carboxymethyl | 331 ± 2 | 107 ± 2 |
| methoxymethyl | 332 ± 2 | 103 ± 2 |
| H | 332 ± 1 | 105 ± 1 |
| cyanomethyl | 332 ± 2 | 101 ± 2 |
| phenoxy | 333 ± 3 | 104 ± 3 |
| isopropyl | 333 ± 2 | 105 ± 2 |
| methyl | 334 ± 2 | 104 ± 1 |
| ethyl | 334 ± 2 | 104 ± 2 |
| cyclobutyl | 334 ± 2 | 102 ± 2 |
| propargyl | 335 ± 2 | 106 ± 2 |
| amino | 335 ± 2 | 100 ± 2 |
| fluoro | 336 ± 1 | 114 ± 1 |
| aminomethyl | 336 ± 2 | 109 ± 2 |
| 2-hydroxyethyl | 337 ± 2 | 107 ± 2 |
| hydroxy | 338 ± 2 | 110 ± 2 |
| methoxy | 339 ± 2 | 109 ± 2 |
| hydroxymethyl | 341 ± 2 | 108 ± 2 |